Isomers, calculated energies in kJ/mol (gas phase, no zero-point energy; best shapes found; from a machine-learned potential, ±3 kJ/mol)

COc1cc[nH]c(=O)c1  0
COc1ccnc(O)c1  4
C=[O+][C-]1C=CNC(=O)C1  229